Computed reactions, easiest found (gas phase, electronic energies; reactants and products apart; from a machine-learned potential)

From C#CCOC1(O)COC1

| product | barrier (kJ/mol) | reaction energy (kJ/mol) | kind |
|---|---|---|---|
| C#CCO.O=C1COC1 | 191 ± 2 | +44 ± 2 |  |
| C=C1COC2(COC2)O1 | 256 ± 2 | -119 ± 2 |  |
| C#CCOC(=O)COC | 272 ± 2 | -104 ± 2 |  |
| C#CCOC(=C)O.C=O | 285 ± 9 | +26 ± 2 | retro-[2+2] cycloaddition |
| C#CCOC1=COC1.O | 338 ± 2 | +109 ± 2 | loss of water |

* * *

From C=C=C(Cl)N1C=COCP1N

| product | barrier (kJ/mol) | reaction energy (kJ/mol) | kind |
|---|---|---|---|
| C=C/C(Cl)=N/C=C\OCP=N | 182 ± 3 | +30 ± 3 |  |
| NP1COC(CC#CCl)C=N1 | 203 ± 3 | +27 ± 3 | [3,3] sigmatropic shift |
| C=C=C(Cl)/N=C/COCP=N | 211 ± 3 | +151 ± 3 |  |
| CC#CCl.NP1COC=C=N1 | 329 ± 3 | +245 ± 3 |  |

* * *

From C=C=C=CCO.N=C1C=CC1=O

| product | barrier (kJ/mol) | reaction energy (kJ/mol) | kind |
|---|---|---|---|
| N=C1C(=O)[C@@H]2CC#C[C@@H](CO)[C@H]12 | 87 ± 4 | -72 ± 4 | [4+2] cycloaddition |
| N=C1C(=O)[C@H]2[C@@H](CO)C#CC[C@@H]12 | 102 ± 4 | -55 ± 4 | [4+2] cycloaddition |
| N=C1C=C[C@@]12CC#C[C@@H](CO)O2 | 155 ± 4 | +39 ± 4 | [4+2] cycloaddition |
| N=C1C=C[C@@]12OCC#C[C@@H]2CO | 167 ± 4 | +48 ± 4 | [4+2] cycloaddition |

* * *

From COC(S)(CN=N)PC

| product | barrier (kJ/mol) | reaction energy (kJ/mol) | kind |
|---|---|---|---|
| COC([S-])(C[NH+]=N)PC | 140 ± 3 | +132 ± 3 | [1,4] hydrogen shift |
| CO.CPC(=S)CN=N | 176 ± 3 | +46 ± 3 | loss of methanol |
| C/P=C(\S)CN=N.CO | 244 ± 3 | +51 ± 3 | loss of methanol |

* * *

From CCC1=C(F)N=NCC1

| product | barrier (kJ/mol) | reaction energy (kJ/mol) | kind |
|---|---|---|---|
| C=N/N=C(/F)C(=C)CC | 161 ± 3 | +29 ± 3 | ring opening |
| CCC1CC=NN=C1F | 168 ± 3 | -40 ± 3 | [1,5] hydrogen shift |
| CCC1=CCNN=C1F | 184 ± 3 | -43 ± 3 | [1,5] hydrogen shift |
| CC[C@@]12CC=NN1[C@H]2F | 227 ± 3 | +25 ± 3 |  |
| CC[C@@H]1C(F)=NN2C[C@H]12 | 250 ± 3 | +30 ± 3 |  |
| FC1=NNCCC12CC2 | 277 ± 3 | -14 ± 3 |  |

* * *

From OCC1(Cl)CO1.S=C(Br)N1CN1

| product | barrier (kJ/mol) | reaction energy (kJ/mol) | kind |
|---|---|---|---|
| Br.S=C(OCC1(Cl)CO1)N1CN1 | 110 ± 4 | -17 ± 4 |  |